[R]CC(=O)Cl with acetic acid (addition): computed barriers for 12 substituents R (gas phase, electronic energies; relative to separate molecules; lowest routes found; ±0.8 kcal/mol)

R = difluoromethyl: CC(=O)O.O=C(Cl)CC(F)F → CC(=O)OC(O)(Cl)CC(F)F

| R | barrier (kcal/mol) | reaction energy (kcal/mol) |
|---|---|---|
| fluoromethyl | 12.6 | -3.4 |
| difluoromethyl | 13.2 | -4.0 |
| H | 13.3 | -3.2 |
| methoxymethyl | 13.4 | -2.8 |
| propynyl | 13.4 | -3.2 |
| trifluoromethoxy | 13.5 | -3.1 |
| trifluoromethyl | 13.6 | -3.6 |
| cyanomethyl | 13.8 | -3.9 |
| methoxy | 14.3 | -2.0 |
| methylsulfonyl | 14.9 | -5.1 |
| hydroxymethyl | 15.2 | -2.7 |
| dimethylphosphino | 19.4 | 2.0 |